Calculated reactions, lowest barriers found (gas phase, electronic energies; products apart; ±2 kJ/mol)

reaction, barrier, reaction energy (kJ/mol)
COC#CSCO>>C=O.COC=C=S,142,23
COC#CSCO>>C=O.COC#CS,215,84